Calculated barriers (gas phase, electronic energies; relative to separate molecules; from a machine-learned potential, ±0.5 kcal/mol)

reaction, barrier (kcal/mol)
C#CS(C)=O.P -> C[S+]1[C-]=C[PH3]O1 | 18.9
C#CS(C)=O.P -> C=[C-][S+](C)OP | 39.1
C#CS(C)=O.P -> C=C(P)S(C)=O | 45.0